Lowest calculated barriers found (electronic energies, gas phase; products apart; closed-shell steps only; machine-learned potential)

reaction, barrier, reaction energy (kcal/mol)
COC(CC=O)C[N+](=O)[O-] >> COC1CC(=O)ON(O)C1  57.3 ± 2.1  -7.7 ± 0.7
COC(CC=O)C[N+](=O)[O-] >> C=C(CC=O)OC.O=NO  58.3 ± 0.7  13.6 ± 0.7
COC(CC=O)C[N+](=O)[O-] >> COC(/C=[N+](\[O-])O)CC=O  67.4 ± 0.7  14.6 ± 0.7
COC(CC=O)C[N+](=O)[O-] >> COC(CC=O)CON=O  68.3 ± 0.7  3.9 ± 0.7
COC(CC=O)C[N+](=O)[O-] >> COC(/C=[N+](/[O-])O)CC=O  69.1 ± 0.7  15.8 ± 0.7